Calculated reactions, lowest barriers found (gas phase, no zero-point energy; reactants and products apart; machine-learned potential)

C=C1OCC(=N)CO1
1. C=C1COC(=O)CN1; activation energy 46 ± 1 kcal/mol, energy change -23 ± 1 kcal/mol
2. C=C1OC=C(N)CO1; activation energy 71 ± 1 kcal/mol, energy change 3 ± 1 kcal/mol
3. N=C1CCC(=O)OC1; activation energy 74 ± 2 kcal/mol, energy change -33 ± 1 kcal/mol
4. C=C1COC2(CO2)N1; activation energy 81 ± 1 kcal/mol, energy change 8 ± 1 kcal/mol
5. C#COCC(=N)CO; activation energy 89 ± 1 kcal/mol, energy change 36 ± 1 kcal/mol
6. C=C(OC)OCC#N; activation energy 101 ± 1 kcal/mol, energy change 5 ± 1 kcal/mol

* * *

CBCCCl.CC1(Cl)CN1O
1. CB(CCCl)ON1CC1(C)Cl.[H][H]; activation energy 17 ± 1 kcal/mol, energy change -32 ± 1 kcal/mol